Calculated relative energies of isomers, kcal/mol (electronic energies, gas phase; best shapes found; ±0.6 kcal/mol)

isomer,energy
C/C(CCCC=O)=N/O,0
C[C@H]1CCC[C@@]1(O)N=O,5
C/C(CCCC=O)=[NH+]/[O-],10
C[C@]1(N=O)CCC[C@H]1O,13